Easiest reactions found, calculated (electronic energies, gas phase; products apart; machine-learned potential, ±0.03 eV)

reaction, reaction energy, barrier (eV)
CN(C)C1(CBr)CC1=O -> C=C([O-])C(CBr)=[N+](C)C | 0.08 | 0.40
CN(C)C1(CBr)CC1=O -> C=C(C(=O)CBr)N(C)C | -1.08 | 2.14
CCC(Br)N=C=C(F)F -> C/C=C/Br.N#CC(F)F | -0.58 | 1.62
CCC(Br)N=C=C(F)F -> CC(CBr)N=C=C(F)F | 0.00 | 3.22